Easiest reactions found, calculated (gas phase, no zero-point energy; relative to the pair in contact; machine-learned potential, ±1.2 kJ/mol)

product, barrier, reaction energy (kJ/mol)

O=S=O.[BH4-]
[BH3-]O[SH]=O	97	-57